Substituent effects on [R]C[N+](C)(C)CC (loss of methane), calculated (gas phase, electronic energies; closed-shell steps only; lowest routes found)

R = phenyl: CC[N+](C)(C)Cc1ccccc1 → C.C/C=[N+](\C)Cc1ccccc1

barrier, kcal/mol
CC[N+](C)(C)COc1ccccc1 → C.C/C=[N+](\C)COc1ccccc1: 101.3 ± 1.1
C=C(C)C[N+](C)(C)CC → C.C=C(C)C/[N+](C)=C/C: 100.4 ± 0.8
CC[N+](C)(C)CF → C.C/C=[N+](\C)CF: 99.6 ± 0.6
CC[N+](C)(C)Cc1ccccc1 → C.C/C=[N+](\C)Cc1ccccc1: 101.3 ± 1.0
CC[N+](C)(C)CC(F)(F)F → C.C/C=[N+](\C)CC(F)(F)F: 91.5 ± 0.8